Calculated reaction energies (gas phase, electronic energies; reactants and products apart; closed-shell steps only)

reaction, reaction energy (kcal/mol)
CSC(N)C#N.N#CC1(F)CN1>>CS[C@H](N)C(=N)N1C[C@@]1(F)C#N,-12.8 ± 0.8
C=CC(O)/C=C(\O)CCC>>C=C.CCCC(=O)/C=C\O,+3.7 ± 0.4
C=CC(O)/C=C(\O)CCC>>CCCC(=O)[C@H]1CC[C@H]1O,-6.8 ± 0.4
C=CC(O)/C=C(\O)CCC>>C=CC(O)CC(=O)CCC,-9.5 ± 0.4
C=CC(O)/C=C(\O)CCC>>CCCC1=CC(O)CCO1,-12.6 ± 0.4
C=CC(O)/C=C(\O)CCC>>CCC/C(O)=C/C1(O)CC1,+9.0 ± 0.4
C=CC(O)/C=C(\O)CCC>>C=C(O)CCC.C=CC=O,+14.4 ± 0.4
C=CC(O)/C=C(\O)CCC>>C=C.CCC/C(O)=C/C=O,+4.2 ± 0.4
CCC([SiH3])CN(C)CC>>CC.CCC1CN(C)[SiH2]1,-2.2 ± 0.6
CCC([SiH3])CN(C)CC>>C.C=C([SiH3])CN(C)CC,+17.5 ± 0.6
CCC([SiH3])CN(C)CC>>CCCC([SiH3])N(C)CC,+4.2 ± 0.6
CCCC(=O)CNCC>>C/C=N/CC(O)CCC,+4.3 ± 0.6
CCCC(=O)CNCC>>C=C(O)CCC.CC=N,+21.2 ± 0.6
CCCC(=O)CNCC>>CCC/C(O)=C\NCC,+11.8 ± 0.6
CCCC(=O)CNCC>>C=C.CCCC(=O)CN,+19.8 ± 0.6
CCCC(=O)CNCC>>CCCC1(O)CCNC1,-3.8 ± 0.6
CCCC(=O)CNCC>>C.C=NCC(=O)CCC,+17.4 ± 0.6